Calculated reaction energies (gas phase, no zero-point energy; products apart, ions in contact; machine-learned potential)

From CC[C@@](C)(N)O[C@](C)(O)PO
  C/C=C(\C)N.CC(O)(O)PO   ΔE = 65 ± 3 kJ/mol
  CC(=O)PO.CCC(C)(N)O   ΔE = 22 ± 3 kJ/mol
  CCC(C)(N)O/C(C)=P/O.O   ΔE = 55 ± 3 kJ/mol
From C#CN(O)[C@@]1(Br)CN[C@@H]1OC
  C#C/N=C(\Br)C/[NH+]=C\OC.[OH-]   ΔE = 182 ± 9 kJ/mol
  CO[C@H]1N2C[C]N(O)[C@@]1(Br)C2   ΔE = 13 ± 3 kJ/mol
From CC(C)C1CCCC1=S
  CC(C)C1=C(S)CCC1   ΔE = 7 ± 3 kJ/mol
  C=CC.SC1=CCCC1   ΔE = 119 ± 3 kJ/mol
  CC(C)C1CCC=C1S   ΔE = 14 ± 3 kJ/mol
  C=CC(C(C)=S)C(C)C   ΔE = 76 ± 3 kJ/mol
  C=CC.S=C1CCCC1   ΔE = 108 ± 3 kJ/mol